Computed barriers and reaction energies (gas phase, electronic energies; reactants and products apart; closed-shell steps only; machine-learned potential, ±3 kJ/mol)

reactant: CO/[CH:3]=[CH:4]/CS.ClC1=[CH:1][NH:2]1
product: CO[CH2:3][C@H:4](CS)[C@H:1]1C(Cl)=[N:2]1
bonds: broken N2–H5; formed C1–C4, H5–C3
barrier: 49 kJ/mol
reaction energy: -247 kJ/mol

reactant: CO/[CH:3]=[CH:4]/CS.Cl[C:1]1=C[NH:2]1
product: CO[CH2:3][C@H:4](CS)[C@:1]1(Cl)C=[N:2]1
bonds: broken N2–H5; formed C1–C4, H5–C3
barrier: 54 kJ/mol
reaction energy: -255 kJ/mol

reactant: CO/[CH:3]=[CH:4]/CS.ClC1=[CH:1][NH:2]1
product: CO[C@@H:3]([C@H:1]1C(Cl)=[N:2]1)[CH2:4]CS
bonds: broken N2–H5; formed C1–C3, H5–C4
barrier: 60 kJ/mol
reaction energy: -255 kJ/mol

reactant: CO/[CH:3]=[CH:4]/CS.ClC1=[CH:1][NH:2]1
product: CO[CH:3]1[NH+:2]2[C-](Cl)[CH:1]2[CH:4]1CS
bonds: formed C1–C4, N2–C3
barrier: 67 kJ/mol
reaction energy: -75 kJ/mol

reactant: CO/C=C/[CH2:3]S.Cl[C:1]1=C[NH:2]1
product: CO/C=C/[C@H:3](S)[C@:1]1(Cl)[CH-][NH2+:2]1
bonds: broken C3–H4; formed C1–C3, N2–H4
barrier: 211 kJ/mol
reaction energy: -91 kJ/mol


reactant: C/C=C1/C[NH:1][C:2](CC)([Cl:3])O1
product: C/C=C1/C[N:1]=[C:2](CC)O1.[ClH:3]
bonds: broken N1–H4, C2–Cl3; formed Cl3–H4
barrier: 45 kJ/mol
reaction energy: 29 kJ/mol

reactant: C/C=[C:1]1/CN[C:2](CC)([Cl:3])[O:4]1
product: C/C=[C:1](/CN[C:2](CC)=[O:4])[Cl:3]
bonds: broken C1–O4, C2–Cl3; formed C1–Cl3
barrier: 183 kJ/mol
reaction energy: -47 kJ/mol

reactant: C/C=C1/C[NH:1][C:2](Cl)(CC)[O:3]1
product: C/C=C(/C/[N:1]=[C:2](\Cl)CC)[OH:3]
bonds: broken N1–H4, C2–O3; formed O3–H4
barrier: 213 kJ/mol
reaction energy: 23 kJ/mol

reactant: CC[C:3]1(Cl)[NH:2]C/C(=[CH:1]/C)[O:4]1
product: CC/[C:3](Cl)=[N:2]/CC([CH2:1]C)=[O:4]
bonds: broken N2–H5, C3–O4; formed C1–H5
barrier: 226 kJ/mol
reaction energy: -10 kJ/mol

reactant: C/C=C1/CN[C:1](Cl)([CH2:2]C)[O:3]1
product: C/C=C(/CN/[C:1](Cl)=[CH:2]/C)[OH:3]
bonds: broken C1–O3, C2–H4; formed O3–H4
barrier: 253 kJ/mol
reaction energy: 63 kJ/mol


reactant: C1N[C:1]2=[C:2](C2)O1.O=[C:3]=NC1=[CH:4]C1
product: O=[C:3]1N=C2C[C@H:4]2[C@@:1]23C[C@:2]21OCN3
bonds: formed C1–C4, C2–C3
barrier: 21 kJ/mol
reaction energy: -368 kJ/mol

reactant: C1=C(N=[C:4]=[O:3])C1.C1O[C:2]2=C(C2)[NH:1]1
product: C1=C(/N=[C:4](\[C:2]23CC2=[N:1]CO3)[OH:3])C1
bonds: broken N1–H5; formed C2–C4, H5–O3
barrier: 182 kJ/mol
reaction energy: -91 kJ/mol


reactant: O=[C:1]1C=C[C:2]1(F)CO
product: O=[C:1]=C/C=[C:2](/F)CO
bonds: broken C1–C2
barrier: 113 kJ/mol
reaction energy: -5 kJ/mol

reactant: O=C1[CH:1]=C[C:2]1(F)[CH2:3][OH:4]
product: O=C1[CH2:1]C=[C:2]1F.[CH2:3]=[O:4]
bonds: broken C2–C3, O4–H5; formed C1–H5
barrier: 241 kJ/mol
reaction energy: 92 kJ/mol

reactant: O=C1C(F)(C[OH:3])[CH:2]=[CH:1]1
product: O=C1[C@@]2(F)C[O:3][C@H:2]2[CH2:1]1
bonds: broken O3–H4; formed C1–H4, C2–O3
barrier: 273 kJ/mol
reaction energy: 51 kJ/mol

reactant: O=C1C=C[C:1]1([F:2])[CH2:3]O
product: O=C1C=C/[C:1]1=[CH:3]\O.[FH:2]
bonds: broken C1–F2, C3–H4; formed F2–H4
barrier: 281 kJ/mol
reaction energy: 44 kJ/mol

reactant: F[C:2]1([CH2:3][OH:4])C=CC1=[O:1]
product: F[C:2]1=CC=C1[OH:1].[CH2:3]=[O:4]
bonds: broken C2–C3, O4–H5; formed O1–H5
barrier: 315 kJ/mol
reaction energy: 303 kJ/mol


reactant: C=C1C[CH2:1][C@@H:2]([Cl:3])[C@H]([SiH2]C)N1
product: C=C1C[CH:1]=[CH:2]C([SiH2]C)N1.[ClH:3]
bonds: broken C1–H4, C2–Cl3; formed Cl3–H4
barrier: 248 kJ/mol
reaction energy: 86 kJ/mol

reactant: C[SiH2][C@H]1[C@H](Cl)CCC(=[CH2:1])[NH:2]1
product: C[SiH2][C@H]1[C@H](Cl)CCC([CH3:1])=[N:2]1
bonds: broken N2–H3; formed C1–H3
barrier: 270 kJ/mol
reaction energy: -30 kJ/mol

reactant: C[SiH2][C@@H:3]1[C@@H:2](Cl)CCC(=[CH2:1])[NH:4]1
product: C[SiH2]/[CH:3]=[C:2](\Cl)CCC([CH3:1])=[NH:4]
bonds: broken C2–H5, C3–N4; formed C1–H5
barrier: 290 kJ/mol
reaction energy: 25 kJ/mol

reactant: C=C1CC[C@@H:1](Cl)[C@H]([SiH2]C)[NH:2]1
product: C=C1CC[C-:1](Cl)C([SiH2]C)[NH2+:2]1
bonds: broken C1–H3; formed N2–H3
barrier: 308 kJ/mol
reaction energy: 293 kJ/mol

reactant: C[SiH2][C@H]1[C@H](Cl)CCC(=[CH2:1])[NH:2]1
product: C[SiH2][C@H]1[C@H](Cl)CCC(=[CH-:1])[NH2+:2]1
bonds: broken C1–H3; formed N2–H3
barrier: 334 kJ/mol
reaction energy: 306 kJ/mol

reactant: C=C1CC[C@@H:1](Cl)[C@H:2]([SiH2:3]C)N1
product: C=C1CC[C@@H:1](Cl)[Si@@H:3](C)[CH2:2]N1
bonds: broken C1–C2, Si3–H4; formed C1–Si3, C2–H4
barrier: 388 kJ/mol
reaction energy: -4 kJ/mol


reactant: CO[CH2:4][CH2:3][N:2]=C=[CH2:1]
product: C([CH3:1])#[N:2].CO[CH:4]=[CH2:3]
bonds: broken N2–C3, C4–H5; formed C1–H5
barrier: 177 kJ/mol
reaction energy: -54 kJ/mol

reactant: COC[CH2:2]N=C=[CH2:1]
product: COC[CH-:2][N+]#C[CH3:1]
bonds: broken C2–H3; formed C1–H3
barrier: 274 kJ/mol
reaction energy: 82 kJ/mol

reactant: C=C=N[CH2:1][CH2:2][O:3]C
product: C=C=N[CH:1]=[CH2:2].C[OH:3]
bonds: broken C1–H4, C2–O3; formed O3–H4
barrier: 288 kJ/mol
reaction energy: 61 kJ/mol

reactant: COCC[N:2]=C=[CH2:1]
product: COCC[NH:2]C#[CH:1]
bonds: broken C1–H3; formed N2–H3
barrier: 362 kJ/mol
reaction energy: 59 kJ/mol


reactant: CC1=C[S:1][C:2](F)([N:3](C)[OH:4])C1
product: CC1=C[S:1][N:3](C)[C:2](F)([OH:4])C1
bonds: broken S1–C2, N3–O4; formed S1–N3, C2–O4
barrier: 236 kJ/mol
reaction energy: -137 kJ/mol

reactant: CC1=CSC(F)([N:1]([CH3:2])[OH:3])C1
product: CC1=CSC(F)([N:1]=[CH2:2])C1.[OH2:3]
bonds: broken N1–O3, C2–H4; formed O3–H4
barrier: 255 kJ/mol
reaction energy: -87 kJ/mol

reactant: CC1=C[S:1][C:2](F)(N(C)O)[CH2:3]1
product: C/C(C=[S:1])=[CH:3]/[CH:2](F)N(C)O
bonds: broken S1–C2, C3–H4; formed C2–H4
barrier: 344 kJ/mol
reaction energy: 80 kJ/mol


reactant: C[CH2:1][O:2][CH2:3]C#[C:4]Cl
product: C[CH:1]=[O:2].Cl[CH:4]=C=[CH2:3]
bonds: broken C1–H5, O2–C3; formed C4–H5
barrier: 192 kJ/mol
reaction energy: -11 kJ/mol

reactant: ClC#CC[O:3][CH2:2][CH3:1]
product: ClC#CC[OH:3].[CH2:1]=[CH2:2]
bonds: broken C1–H4, C2–O3; formed O3–H4
barrier: 298 kJ/mol
reaction energy: 80 kJ/mol

reactant: Cl[C:5]#C[CH2:4][O:3][CH2:2][CH3:1]
product: Cl[C:5](=C=[CH2:4])[CH3:1].[CH2:2]=[O:3]
bonds: broken C1–C2, O3–C4; formed C1–C5
barrier: 372 kJ/mol
reaction energy: 7 kJ/mol